Isomers by computed energy, kcal/mol (gas phase, no zero-point energy; best shapes found)

CCC1OCC(=O)CC1=O < C=C(C)OC(=O)C(=O)CC < C=C1COC(CC)C(=O)O1 < C=C(CO)OC(=O)/C=C/C < C=C=COC(CC)C(=O)O < C#CCOC(CC)C(=O)O < CCC(=C=O)OCC(C)=O < C=C(O)COC(=C=O)CC < O=C1O[C@H]2CCC[C@H]1OC2
0.0, 3.6 ± 0.4, 6.6 ± 0.4, 14.1 ± 0.4, 27.3 ± 0.4, 30.1 ± 0.4, 33.2 ± 0.4, 43.5 ± 0.4, 74.4 ± 0.4

C[C@H]1CC(=O)S[C@]1(Cl)NP < CC(CC(=O)S)/C(Cl)=N/P < CC(CC(O)=S)/C(Cl)=N/P < C/C(CC(=O)S)=C(/Cl)NP < C[C@H]1C=C(O)S[C@]1(Cl)NP < C[C@@H](C=C=O)[C@@](S)(Cl)NP < CC1CC(=O)[NH+](P)C1([S-])Cl
0.0, 8.8 ± 0.7, 12.6 ± 0.7, 18.2 ± 0.7, 21.0 ± 0.7, 31.0 ± 0.7, 31.5 ± 0.7

CC(C/C=C(\O)N=O)N=C=N < C[C@H]1C[C@@H]([C@H](O)N=O)N1C#N < C=CC[C@H](N=C=N)[C@H](O)N=O
0.0, 11.1 ± 0.8, 12.8 ± 0.8

CC[C@]1(S)NOC(=S)[C@@H]1OC < CCC(S)(NO)C(=C=S)OC < CC[C@]1(S)N(O)[C@]1(C=S)OC < CCC([S-])([NH2+]O)C(=C=S)OC
0.0, 25.8 ± 0.8, 30.2 ± 0.8, 39.1 ± 0.8

CCC1=CC(=O)OCC1 < CCC1=C(C(=O)O)CC1 < CCC(=C=C=O)CCO < CCC1=C=C(O)OCC1
0.0, 13.0 ± 0.4, 46.9 ± 0.4, 56.7 ± 0.4

C[C@H]1[C@H](C)C=C(C#N)[C@H]1C < C=C(C#N)C(C)/C(C)=C/C < C[C@H]1C[C@]2(C#N)[C@@H](C)[C@]12C
0.0, 18.9 ± 0.7, 25.5 ± 0.7